Loss of acetaldehyde: 6 computed examples (gas phase, no zero-point energy; products apart; closed-shell steps only; ±0.7 kcal/mol)

barrier, reaction energy in kcal/mol
C[C@H]1C[C@@]1(Cl)[C@H](C)O → CC=O.C[C@H]1C[C@@H]1Cl: 88, +17
CC(=O)CC1=C(Cl)C1 → C=C1C=C1Cl.CC=O: 73, +34
CN=C=C(OC)OC(C)O → C/N=C\C(=O)OC.CC=O: 24, -28
CC(O)OC(=O)C(=O)NN → CC=O.NNC(=O)C(=O)O: 20, +13
CN=C=C(OC)OC(C)O → CC=O.CN=C=C(O)OC: 48, +14
CN=C=C(OC)OC(C)O → C/N=C/C(=O)OC.CC=O: 19, -30